Calculated reaction energies (gas phase, electronic energies; reactants and products apart; closed-shell steps only)

{
  "reactant": "CCSC(=O)CC(C)C",
  "reactions_kcal_mol": [
    {
      "product": "C=C.CC(C)CC(O)=S",
      "reaction_energy": 30.7,
      "error": 0.6,
      "type": "loss of ethylene"
    },
    {
      "product": "CCOC(=S)CC(C)C",
      "reaction_energy": 12.0,
      "error": 0.6,
      "type": "[1,3] shift of a group"
    },
    {
      "product": "C=C(O)SCC.C=CC",
      "reaction_energy": 46.0,
      "error": 0.6,
      "type": "loss of propene"
    },
    {
      "product": "CCS/C(O)=C/C(C)C",
      "reaction_energy": 20.6,
      "error": 0.6,
      "type": "[1,3] hydrogen shift"
    },
    {
      "product": "C=C.CC(C)CC(=O)S",
      "reaction_energy": 28.6,
      "error": 0.6,
      "type": "loss of ethylene"
    }
  ]
}


{
  "reactant": "CC(=S)n1ccnc1",
  "reactions_kcal_mol": [
    {
      "product": "CC(=S)C1N=CC=N1",
      "reaction_energy": 21.2,
      "error": 0.6,
      "type": "[1,5] shift of a group"
    },
    {
      "product": "CC(=S)C1C=NC=N1",
      "reaction_energy": 19.2,
      "error": 0.6,
      "type": "[1,5] shift of a group"
    },
    {
      "product": "C=C([S-])N1C=[N+]=CC1",
      "reaction_energy": 45.2,
      "error": 0.6,
      "type": "[1,4] hydrogen shift"
    },
    {
      "product": "C1=NC=NC1.C=C=S",
      "reaction_energy": 47.3,
      "error": 0.6
    }
  ]
}


{
  "reactant": "CC(O)/C=N/O.O=C=NC12CN1O2",
  "reactions_kcal_mol": [
    {
      "product": "C/C(O)=C\\N(O)/C(O)=N\\C12CN1O2",
      "reaction_energy": 1.3,
      "error": 0.9,
      "type": "addition"
    }
  ]
}


{
  "reactant": "CCC(O)/C=C(/N)S",
  "reactions_kcal_mol": [
    {
      "product": "CCC(O)/C=C(/[NH3+])[S-]",
      "reaction_energy": 18.8,
      "error": 0.6,
      "type": "[1,3] hydrogen shift"
    },
    {
      "product": "C=C(N)S.CCC=O",
      "reaction_energy": 14.4,
      "error": 0.6
    },
    {
      "product": "CCC(O)C=C=N.S",
      "reaction_energy": 26.5,
      "error": 0.6,
      "type": "loss of hydrogen sulfide"
    }
  ]
}


{
  "reactant": "C=C(/C=C(\\C)C(C)O)OC",
  "reactions_kcal_mol": [
    {
      "product": "C=C(/C=C(\\C)OC)C(C)O",
      "reaction_energy": 2.3,
      "error": 0.4,
      "type": "[1,5] hydrogen shift"
    },
    {
      "product": "C=C/C(C)=C/C(=C)OC.O",
      "reaction_energy": 11.1,
      "error": 0.4,
      "type": "loss of water"
    },
    {
      "product": "C/C(=C\\[C@H]1CCO1)[C@H](C)O",
      "reaction_energy": 6.9,
      "error": 0.4
    }
  ]
}


{
  "reactant": "O=C1C[C@]1(F)[C@@]1(C#[O+])[BH2-]C1",
  "reactions_kcal_mol": [
    {
      "product": "BCC1=C(F)C(=C)OC1=O",
      "reaction_energy": -52.8,
      "error": 0.7
    },
    {
      "product": "O=C[C@]1([C@@]2(F)CC2=O)BC1",
      "reaction_energy": 10.4,
      "error": 0.7,
      "type": "[1,3] hydrogen shift"
    }
  ]
}


{
  "reactant": "CC/C(CF)=N\\Br",
  "reactions_kcal_mol": [
    {
      "product": "CC/C(=C\\F)NBr",
      "reaction_energy": 9.8,
      "error": 0.5,
      "type": "[1,3] hydrogen shift"
    }
  ]
}


{
  "reactant": "CN1BC=C=N1.CSC(=S)CN",
  "reactions_kcal_mol": [
    {
      "product": "C=[S+]c1c[bH-]n(C)n1.NCC=S",
      "reaction_energy": -14.8,
      "error": 0.8
    }
  ]
}


{
  "reactant": "O=CC1(C(Cl)Cl)NO1",
  "reactions_kcal_mol": [
    {
      "product": "N=C(OC=O)C(Cl)Cl",
      "reaction_energy": -55.1,
      "error": 0.6
    },
    {
      "product": "O=C/C(=[NH+]\\[O-])C(Cl)Cl",
      "reaction_energy": -8.6,
      "error": 0.6,
      "type": "ring opening"
    },
    {
      "product": "O[C@H]1N2O[C@@]12C(Cl)Cl",
      "reaction_energy": 24.0,
      "error": 0.6
    },
    {
      "product": "O=C[C@]1(Cl)NO[C@@H]1Cl",
      "reaction_energy": 0.3,
      "error": 0.6
    },
    {
      "product": "O=CC(NO)=C(Cl)Cl",
      "reaction_energy": -7.2,
      "error": 0.6
    }
  ]
}


{
  "reactant": "CC/C(C=N)=C\\N(O)CC",
  "reactions_kcal_mol": [
    {
      "product": "C#N.CC/C=C/N(O)CC",
      "reaction_energy": 13.6,
      "error": 0.7,
      "type": "loss of hydrogen cyanide"
    },
    {
      "product": "CCN=C=C(C=N)CC.O",
      "reaction_energy": -18.7,
      "error": 0.7,
      "type": "loss of water"
    }
  ]
}


{
  "reactant": "Cl/C=C1\\CN1.Nc1cocn1",
  "reactions_kcal_mol": [
    {
      "product": "N=C1N=CO[C@H]1[C@H](Cl)[C@H]1CN1",
      "reaction_energy": -33.9,
      "error": 0.8,
      "type": "addition"
    },
    {
      "product": "NC1=N[C@H]([C@@H]2N/C2=C/Cl)OC1",
      "reaction_energy": -18.1,
      "error": 0.8,
      "type": "addition"
    },
    {
      "product": "Cl/C=C1\\CN1.Nc1co[c-][nH+]1",
      "reaction_energy": 32.8,
      "error": 0.8,
      "type": "hydrogen shift, carried by another molecule"
    }
  ]
}


{
  "reactant": "C=C(P)C=O.OCC(F)CO",
  "reactions_kcal_mol": [
    {
      "product": "C=C(P)[C@H](O)OC[C@@H](F)CO",
      "reaction_energy": -9.2,
      "error": 0.8,
      "type": "addition"
    },
    {
      "product": "C[C@](P)(C=O)OC[C@H](F)CO",
      "reaction_energy": -11.9,
      "error": 0.8,
      "type": "addition"
    },
    {
      "product": "O/C=C(/P)CC(F)(CO)CO",
      "reaction_energy": -19.9,
      "error": 0.8,
      "type": "addition"
    }
  ]
}